Loss of ammonia, calculated barrier and reaction energy (gas phase, no zero-point energy; products apart; closed-shell steps only)

barrier, reaction energy in kJ/mol
C=C([SiH3])C(C)(N)NS → C=C([SiH3])/C(C)=N/S.N: 220 ± 2, +25 ± 2
CC#CCNC(N)OC → CC#CC/N=C/OC.N: 237 ± 3, +29 ± 3
CC(C)=C=C(Cl)C(N)N → CC(C)=C=C(Cl)C=N.N: 239 ± 3, +45 ± 3
CC1=CC(S)N1C(N)N → CC1=CC(S)N1C=N.N: 242 ± 3, +38 ± 3
CC(=C=CO)SN → CC(=S)C#CO.N: 251 ± 2, +66 ± 2
C=CC(S)NN → C=CC(=N)S.N: 254 ± 2, -70 ± 2
CCC(F)(C#N)N(C)N → C=NC(F)(C#N)CC.N: 300 ± 9, -28 ± 3
CC(N)N(C)CF → C=CN(C)CF.N: 301 ± 2, +64 ± 2
C[C@@]1(N)SCO[C@]1(C)O → C=C1SCOC1(C)O.N: 315 ± 3, +83 ± 3
N[C@H]1CCC[C@@H]1S[C@@H]1CO1 → C1=C[C@@H](S[C@@H]2CO2)CC1.N: 320 ± 3, +72 ± 3
CN(N)CCCO → C/N=C\CCO.N: 342 ± 2, -30 ± 2
CB(C)OC(CCS)C(N)=O → CB(C)OC(=C=O)CCS.N: 352 ± 3, +209 ± 3